[1,3] hydrogen shift: 15 computed examples (gas phase, no zero-point energy; closed-shell steps only; machine-learned potential)

reaction energy, barrier in kJ/mol
FC(F)(F)C(Cl)C[S-] | FC(F)(F)[C-](Cl)CS | 110 ± 2 | 155 ± 2
[S-]CC(Cl)c1ccccc1 | SC[C-](Cl)c1ccccc1 | 99 ± 3 | 192 ± 3
C=C(S)/C(C)=C\NC | CN/C=C(/C)C(C)=S | -64 ± 2 | 200 ± 2
[S-]CC(Cl)C1CC1 | SC[C-](Cl)C1CC1 | 184 ± 2 | 203 ± 2
CCS/N=C/C(CC)N=S | CCS/N=C/C(CC)=N\S | -90 ± 9 | 206 ± 9
CC(CO)C1=C(O)N1CO | C[C@H](CO)[C@H]1[C-](O)/[N+]1=C/O | 22 ± 3 | 210 ± 3
CSc1ccc[nH]1 | C[SH+][c-]1cccn1 | 190 ± 2 | 241 ± 2
N#CC(C=O)C(=O)F | N#C/C(C=O)=C(/O)F | -13 ± 2 | 256 ± 2
CC=C=C(Cl)CBr | C/C=C/C(Cl)=C/Br | -61 ± 2 | 265 ± 2
C=C(N)C[C@H]1C[C@@H]1F | CC(=N)C[C@H]1C[C@@H]1F | -14 ± 2 | 266 ± 2
Cc1ccc(-c2ccc(O)[nH]2)cc1 | Cc1ccc(-c2ccc([OH2+])[n-]2)cc1 | 263 ± 4 | 290 ± 4
CC(=O)C1(C)CONS1 | C=C(O)C1(C)CONS1 | 49 ± 3 | 294 ± 3
C/C=C(/CCl)CC(=O)CO | C/C=C(/CCl)C/C(O)=C\O | 52 ± 3 | 299 ± 3
Nc1ccc(-c2cccs2)[nH]1 | [NH-]C1=CC=C(c2cccs2)[NH2+]1 | 191 ± 3 | 318 ± 3
CC(=O)Oc1ccc[nH]1 | C=C(O)Oc1ccc[nH]1 | 115 ± 3 | 321 ± 3